Easiest reactions found, calculated (gas phase, electronic energies; products apart; machine-learned potential)

Start: BCC/C(C)=C(/O)Br

| product | barrier (eV) | reaction energy (eV) |
|---|---|---|
| BCCC(C)=C=O.Br | 1.86 ± 0.03 | 0.55 ± 0.02 |
| BCCC(C)C(=O)Br | 2.70 ± 0.02 | -0.83 ± 0.02 |

Start: CCC#CC(=C=S)SN=O

| product | barrier (eV) | reaction energy (eV) |
|---|---|---|
| CCC#CC(=S)C(=S)N=O | 0.83 ± 0.10 | 0.31 ± 0.03 |
| CCC1=C=C(C#[S+])S[N-]O1 | 1.79 ± 0.09 | 1.54 ± 0.09 |
| CCC1=C=C2SN(O1)C2=S | 2.05 ± 0.03 | 1.91 ± 0.03 |
| CCC1=C=C(SN=O)[C]S1 | 3.00 ± 0.03 | 1.67 ± 0.03 |
| CC=C=C=C(C=S)SN=O | 3.07 ± 0.03 | 0.10 ± 0.03 |